Lowest calculated barriers found (gas phase, electronic energies; products apart)

From C/C(C=O)=C1/CCNN1

| product | barrier (eV) | reaction energy (eV) | kind |
|---|---|---|---|
| C/C(=C/O)C1=CCNN1 | 1.30 ± 0.03 | 0.53 ± 0.03 | [1,5] hydrogen shift |
| C/C(=C\[O-])C1=CC[NH2+]N1 | 2.94 ± 0.03 | 2.24 ± 0.03 | hydrogen shift |
| C/C(=C\O)C1=NNCC1 | 3.43 ± 0.03 | -0.13 ± 0.03 | [1,5] hydrogen shift |

* * *

From CC1(F)SCS1

| product | barrier (eV) | reaction energy (eV) | kind |
|---|---|---|---|
| [CH2-][S+]1SC1(C)F | 2.07 ± 0.09 | 1.42 ± 0.02 | [1,2] shift of a group |
| C=S.CC(F)=S | 2.26 ± 0.09 | 1.10 ± 0.02 | retro-[2+2] cycloaddition |
| C=C1SCS1.F | 2.27 ± 0.02 | 0.61 ± 0.02 | loss of hydrogen fluoride |